Dissociation, calculated (gas phase, no zero-point energy; products in contact; closed-shell steps only; from a machine-learned potential)

barrier, reaction energy in kJ/mol
CN(C)C[NH3+]>>C=[N+](C)C.N  6 ± 1  -16 ± 1
CC[C@H](C)[C@](Cl)(CC)NC>>CC/C(=[NH+]/C)C(C)CC.[Cl-]  60 ± 3  12 ± 3
COC[S+](C)CN>>C=[NH2+].COCSC  39 ± 2  21 ± 2
[NH3+]CBr>>N.[CH2+]Br  257 ± 1  227 ± 1
NSC1=C=NC[C@H]2C[C@@H]12>>C1#C[C@@H]2C[C@@H]2C[N-]1.[NH2+]=S  282 ± 9  271 ± 9
CN/N=C(\C)C(Cl)=C(O)O>>C/[NH+]=N/C(C)=C=C(O)O.[Cl-]  221 ± 3  143 ± 3
C#CC(N)[CH-]C#N>>N#C/C=C\N.[C-]#C  86 ± 2  -13 ± 2
[NH3+]CCl>>N.[CH2+]Cl  263 ± 1  241 ± 1
CC(N)(Cl)N(O)CN>>C/C(N)=[N+](/O)CN.[Cl-]  76 ± 2  -46 ± 2
C=C/C(=C/N)CBr>>C=CC(=C)C=[NH2+].[Br-]  77 ± 2  67 ± 2